Isomers, calculated energies in kcal/mol (gas phase, no zero-point energy; best shapes found; ±0.6 kcal/mol)

| isomer | energy |
|---|---|
| C=C=C(F)C(=C)C=C | 0.0 |
| C=C/C(F)=C1/CC1=C | 8.0 |
| C=C/C(F)=C1C=C\1C | 15.3 |
| C=C=C(F)C1=C(C)C1 | 27.0 |

| isomer | energy |
|---|---|
| CCC(C)=C=CC=O | 0.0 |
| C/C=C(\C)C1=CCO1 | 11.5 |
| C=C(CC)C1=CCO1 | 13.4 |
| CC/C(C)=C1\C=CO1 | 15.8 |
| CC1(C2=CCO2)CC1 | 21.8 |

| isomer | energy |
|---|---|
| C/C=C(/N)C=C(N)N | 0.0 |
| CC=C=CC(N)(N)N | 22.0 |
| CC=C=[C-]C(N)(N)[NH3+] | 74.8 |

| isomer | energy |
|---|---|
| C=C=C(C)N=C(C)C | 0.0 |
| CC=C=C(C)/N=C/C | 1.4 |
| C#C/C(C)=N\C(C)C | 1.8 |
| CC=C=C(C)/N=C\C | 3.6 |
| C=C=C(C)N1CC1C | 19.3 |